Loss of carbon monoxide, calculated reaction energy and barrier (gas phase, electronic energies; products apart; closed-shell steps only)

(reaction energy, barrier; eV)
C=CC1=C(C)C1C=O | C=CC1=CC1C.[C-]#[O+] | 0.40 ± 0.01 | 2.28 ± 0.02
CCP(CN)C(=O)F | CCP(F)CN.[C-]#[O+] | -0.31 ± 0.02 | 1.56 ± 0.02
O=C=C1[C@@H]2C[C@]12CBr | Br/C=C1\C=CC1.[C-]#[O+] | -1.22 ± 0.02 | 3.05 ± 0.03
CC[C@@]12CC[C@@](O)(C1)C(=O)S2 | CCC1(S)CCC(=O)C1.[C-]#[O+] | 0.74 ± 0.03 | 5.05 ± 0.03
CC(F)(CN)C(=O)F | CC(F)(F)CN.[C-]#[O+] | 0.27 ± 0.02 | 3.93 ± 0.02